Lowest calculated barriers found (gas phase, electronic energies; reactants and products apart; closed-shell steps only; machine-learned potential)

product, barrier, reaction energy (eV)

C[C@H]1NC(=S)CO[C@H]1C
C[C@H]1N=C(S)CO[C@H]1C	1.60 ± 0.03	+0.47 ± 0.03
C=CC(C)OCC(=N)S	2.66 ± 0.03	+1.25 ± 0.03
C[C@@H](/N=C1\CS1)[C@H](C)O	3.12 ± 0.03	+1.28 ± 0.03
C=CC(C)NC(=S)CO	3.19 ± 0.03	+0.56 ± 0.03
C=C(S)NC(C)C(C)=O	3.39 ± 0.03	+0.55 ± 0.03
C/C=C(/C)NC(=S)CO	3.52 ± 0.03	+0.50 ± 0.03
C=CC(C)OCC(N)=S	3.63 ± 0.03	+0.70 ± 0.03
C/C=N/C(=S)COCC	4.86 ± 0.03	+1.21 ± 0.03

C=C(Br)N=C=N.CC(C)(C)O
CC(C)(C)OC(C)(Br)N=C=N	2.30 ± 0.03	-0.84 ± 0.03
CC(C)(C)OC/C(Br)=N\[C]N	2.36 ± 0.03	+0.53 ± 0.03
CC(C)(C)OCC(Br)N=C=N	2.41 ± 0.03	-0.58 ± 0.03
CC(C)(O)CC/C(Br)=N\C=N	2.74 ± 0.03	-0.86 ± 0.03

CC1(F)OC(F)=NC1=O
CC1(F)O/C1=N/C(=O)F	1.60 ± 0.03	+1.18 ± 0.03
CC(=O)F.N#CF.[C-]#[O+]	2.85 ± 0.03	+1.45 ± 0.03
C=C1OC(F)=NC1=O.F	2.89 ± 0.03	+0.72 ± 0.03
CC(=O)C(=O)N=C(F)F	2.95 ± 0.03	+0.52 ± 0.03
C=C(F)C(=O)NC(=O)F	3.36 ± 0.03	-0.19 ± 0.03
CC(F)(OC#N)C(=O)F	4.56 ± 0.03	+0.87 ± 0.03

C=CC(=S)NN.CSC(C)CS
C/C=C(\NN)SSCC(C)SC	2.00 ± 0.09	-0.39 ± 0.04
CC(CS)SCC/C=C(\S)NN	2.38 ± 0.04	-0.10 ± 0.04
CS[C@H](C)[C@@H](S)CCC(=S)NN	3.28 ± 0.04	-1.00 ± 0.04